Lowest calculated barriers found (gas phase, no zero-point energy; products apart; from a machine-learned potential, ±0.5 kcal/mol)

reaction, reaction energy, barrier (kcal/mol)
CO[C@]1(C)C(C)=C[C@@H](C)[C@H]1C>>C=O.CC1=C(C)[C@H](C)[C@H](C)C1,10,46
CO[C@]1(C)C(C)=C[C@@H](C)[C@H]1C>>CC1=CC(C)=C(C)C1C.CO,11,60